Easiest reactions found, calculated (gas phase, no zero-point energy; from a machine-learned potential, ±0.6 kcal/mol)

O=C1CN2C=C2N1O
1. O=C1CN=C[C]N1O; ΔE -42.0 kcal/mol   activation energy 2.9 kcal/mol
2. [O-]C1=CN2CC2=[N+]1O; ΔE -24.6 kcal/mol   activation energy 29.3 kcal/mol